Calculated reactions, lowest barriers found (gas phase, electronic energies; products apart)

Reactions of C=CC/C=C/CO

| product | barrier (kcal/mol) | reaction energy (kcal/mol) | kind |
|---|---|---|---|
| C[C@@H]1C[C@@H]1/C=C/O | 54.0 ± 0.3 | 1.1 ± 0.3 |  |
| C[C@@H]1C[C@H]1/C=C/O | 65.1 ± 0.4 | 0.4 ± 0.3 |  |
| C[C@@H]1C[C@H]1/C=C\O | 68.2 ± 0.3 | -1.1 ± 0.3 |  |
| C#CCO.C=CC | 70.3 ± 0.3 | 37.4 ± 0.3 | loss of propene |
| C=CCC=C.C=O | 78.2 ± 2.0 | 20.1 ± 0.3 | loss of formaldehyde |
| C=C/C=C/C=C.O | 80.4 ± 0.3 | 2.6 ± 0.3 | loss of water |
| C=C/C=C\C=C.O | 81.0 ± 0.3 | 4.0 ± 0.3 | loss of water |
| C=C=CCC=C.O | 81.2 ± 0.3 | 22.6 ± 0.3 | loss of water |
| CC1CC=C1CO | 100.3 ± 0.3 | 4.4 ± 0.3 |  |
| OCC1=CCCC1 | 103.2 ± 0.4 | -19.3 ± 0.3 |  |